Loss of ethanol, calculated reaction energy and barrier (electronic energies, gas phase; products apart; closed-shell steps only; ±3 kJ/mol)

(reaction energy, barrier; kJ/mol)
C=C(C)C(S)OCC → C=C(C)C=S.CCO: +50, 160
C=COC(O)(Cl)OCC → C=COC(=O)Cl.CCO: +19, 194
CO/C(C)=N/CCCO → C=NC(=C)OC.CCO: +149, 364
CO/C(CCCO)=N/CC(=O)O → C=C(/N=C\C(=O)O)OC.CCO: +168, 370